Substitution at carbon, calculated reaction energy and barrier (gas phase, electronic energies; relative to the pair in contact; products in contact; closed-shell steps only; from a machine-learned potential, ±0.7 kcal/mol)

reaction energy, barrier in kcal/mol
COC(=O)/C=C/C(C)C.[F-] | CC(C)F.[CH-]=CC(=O)OC | 42.3 | 99.6
COC(=O)/C=C/c1ccncc1.[Br-] | CBr.O=C([O-])/C=C/c1ccncc1 | 15.2 | 65.7
COC(=O)/C=C/P(C)C.[Br-] | CBr.CO/C([O-])=C/C=P\C | 31.6 | 70.9
COC(=O)/C=C\CO.[Br-] | CBr.O=C([O-])/C=C\CO | 22.4 | 69.7
COC(=O)/C=C/N(C)C.[Br-] | C/N=C/C=C(/[O-])OC.CBr | 40.5 | 48.3
COC(=O)/C=C/CC#N.[Cl-] | COC(=O)/C=C/CCl.[C-]#N | 34.9 | 46.3
COC(=O)/C=C/S.[Cl-] | CCl.O=C([O-])/C=C/S | 18.4 | 75.1
CC/C=C/C(=O)OC.[Cl-] | C=C/C=C(\[O-])OC.CCl | 36.4 | 78.3
COC(=O)/C=C\SC.C[O-] | COC.COC(=O)/C=C\[S-] | -18.1 | 21.8
COC(=O)/C=C/OC(F)(F)F.[Br-] | COC(=O)/C=C/[O-].FC(F)(F)Br | 27.8 | 66.7
COC(=O)/C=C/OC(F)(F)F.C[S-] | COC(=O)/C=C/[O-].CSC(F)(F)F | -7.3 | 53.3